[1,3] hydrogen shift, calculated (gas phase, no zero-point energy; closed-shell steps only)

(barrier, reaction energy; kcal/mol)
CC(=O)[S+]1CC1>>C=C(O)[S+]1CC1  80 ± 1  +14 ± 1
C/C=C\C#CC[PH]#[N+][S-]>>C/C=C\C#CC/P=N/S  28 ± 2  -15 ± 2
CC1=CC(=O)C(C)OC1>>CC1=C=C(O)C(C)OC1  72 ± 1  +50 ± 1
C/C=N\C(=N)SC(C)=N>>C=C(N)SC(=N)/N=C\C  66 ± 1  +6 ± 1
[BH3-][O+](/C=C/C#N)C(C)=O>>[BH3-][O+](/C=C/C#N)C(=C)O  78 ± 1  +20 ± 1
CC(C)(Cl)OC(O)=S>>CC(C)(Cl)OC(=O)S  27 ± 1  -8 ± 1
N/C(S)=C(/N)[OH+][BH2-]C(=O)S>>N/C([OH+][BH2-]C(=O)S)=C(/[NH3+])[S-]  37 ± 1  +15 ± 1
C=C(C)CN=O>>C=C(C)/C=N/O  58 ± 1  -20 ± 1
C=C(S)/N=C/SC>>C=C([S-])/[NH+]=C/SC  32 ± 1  +15 ± 1
CN(N=S)C(O)=S>>CN(N=S)C(=O)S  27 ± 1  -8 ± 1
C=C(F)CC=O>>C=C(F)/C=C/O  65 ± 1  +3 ± 1
C=C1NC(=C)N(C)OC1=O>>C=C1N=C(C)N(C)OC1=O  55 ± 1  -10 ± 1
N=C1CNOC1(CF)CCl>>NC1=CNOC1(CF)CCl  83 ± 1  +1 ± 1
CC1=NC2(C=NC1)CC2>>C=C1CN=CC2(CC2)N1  70 ± 1  +12 ± 1
CC(Br)N(C)/C=C/O>>CC(Br)N(C)CC=O  60 ± 1  -7 ± 1